Loss of acetaldehyde: 7 computed examples (gas phase, electronic energies; products apart; closed-shell steps only)

reaction energy in kcal/mol
C#COC(C)OC | CC=C=O.CC=O | -29.1 ± 0.3
CNN([SiH3])C(C)=O | CC=O.CNN=[SiH2] | 61.6 ± 0.5
CC/C(=N/N)OC(C)=O | CC=O.CCC(=O)N=N | 34.0 ± 0.6
C=COC(=S)NC1CCC1 | CC=O.S=C=NC1CCC1 | 5.8 ± 0.7
CO[C@](C)(C=O)[C@@H](C)O | CC=O.COC(C)C=O | 15.4 ± 0.4
CC1ON1CCC(Cl)Cl | CC=O.N=CCC(Cl)Cl | -26.8 ± 0.6
C/C=C/C(=N)C(C)=O | C/C=C/C#N.CC=O | 10.9 ± 0.6